Calculated reactions, lowest barriers found (gas phase, no zero-point energy; reactants and products apart; closed-shell steps only; machine-learned potential)

From CCC#CC(C)=C=O

| product | barrier (kJ/mol) | reaction energy (kJ/mol) | kind |
|---|---|---|---|
| CC=C=C=C(C)C=O | 302 ± 1 | 11 ± 1 | [1,5] hydrogen shift |
| CC(=C=C1CC1)C=O | 329 ± 8 | 53 ± 1 |  |

---

From C=CC=C=S.CC1CCC=N1

| product | barrier (kJ/mol) | reaction energy (kJ/mol) | kind |
|---|---|---|---|
| C=C/C=C/SC1CCC(C)=N1 | 90 ± 3 | -120 ± 3 | addition |
| C[C@H]1CC[C@@H]2C(=S)C=CCN12 | 109 ± 3 | -156 ± 3 | [4+2] cycloaddition |

---

From CCC(F)/C(C)=C(/C)N

| product | barrier (kJ/mol) | reaction energy (kJ/mol) | kind |
|---|---|---|---|
| CC/C=C(/C)C(C)=N.F | 118 ± 3 | 44 ± 3 | loss of hydrogen fluoride |
| CC/C=C(/C)C(C)(N)F | 204 ± 3 | -11 ± 3 | [1,3] shift of a group |
| CC[C@H](F)[C@H](C)C(C)=N | 282 ± 3 | -15 ± 3 | [1,3] hydrogen shift |
| CC.CC(=N)/C(C)=C/F | 287 ± 3 | 78 ± 3 | loss of ethane |

---

From CCC(=N)C(F)CN

| product | barrier (kJ/mol) | reaction energy (kJ/mol) | kind |
|---|---|---|---|
| C=N.CC/C(N)=C\F | 202 ± 2 | 131 ± 2 |  |
| CC/C(N)=C(\F)CN | 242 ± 2 | 22 ± 2 |  |
| CCC(=N)/C=C/N.F | 264 ± 2 | 22 ± 2 | loss of hydrogen fluoride |
| CC.N#CC(F)CN | 435 ± 2 | 50 ± 2 | loss of ethane |
| CCC#N.NCCF | 439 ± 2 | 31 ± 2 |  |

---

From NC1=C(O)CCC(Br)=N1

| product | barrier (kJ/mol) | reaction energy (kJ/mol) | kind |
|---|---|---|---|
| NC1=NC(Br)=CCC1O | 183 ± 3 | -6 ± 3 | [1,5] hydrogen shift |
| NC1=NC(Br)CC=C1O | 193 ± 3 | -26 ± 3 | [1,5] hydrogen shift |
| C=C(Br)/N=C(/N)C(=C)O | 203 ± 3 | 84 ± 3 | ring opening |
| N=C1N=C(Br)CCC1O | 251 ± 3 | -13 ± 3 |  |
| [NH-]C1=C(O)CCC(Br)=[NH+]1 | 264 ± 3 | 197 ± 9 | [1,3] hydrogen shift |
| CC/C(Br)=N\C(N)=C=O | 404 ± 3 | 119 ± 3 |  |

---

From C[C@]1(/C(S)=C\O)C[C@H]1Cl

| product | barrier (kJ/mol) | reaction energy (kJ/mol) | kind |
|---|---|---|---|
| C/C(CCCl)=C(/S)C=O | 175 ± 3 | -78 ± 3 |  |
| C/C(=C(/S)C=O)C(C)Cl | 183 ± 3 | -66 ± 3 |  |
| C/C(CCCl)=C(\S)C=O | 195 ± 3 | -76 ± 3 |  |
| C[C@]1([C@@H]2S[C@@H]2O)C[C@H]1Cl | 212 ± 3 | 12 ± 3 |  |
| CC1=C(S)[C@H](O)C[C@H]1Cl | 247 ± 9 | -118 ± 3 | [1,3] shift of a group |
| C[C@]1(C(=S)CO)C[C@H]1Cl | 249 ± 3 | 3 ± 3 | [1,3] hydrogen shift |
| C.O=C/C(S)=C1/CC1Cl | 320 ± 3 | 88 ± 3 | loss of methane |
| CC1(/C(S)=C\O)C=C1.Cl | 343 ± 3 | 183 ± 3 | loss of hydrogen chloride |

---

From N#C/C=C/OC=O

| product | barrier (kJ/mol) | reaction energy (kJ/mol) | kind |
|---|---|---|---|
| N#CC(C=O)C=O | 235 ± 2 | 35 ± 2 | [1,3] shift of a group |
| C#CC#N.O=CO | 248 ± 2 | 125 ± 2 | loss of formic acid |
| N#C/C=C/O.[C-]#[O+] | 260 ± 2 | 24 ± 2 | loss of carbon monoxide |
| N=C=C=COC=O | 447 ± 2 | 161 ± 2 |  |

---

From CNC(/C=C(/N)F)=C(/C)NO

| product | barrier (kJ/mol) | reaction energy (kJ/mol) | kind |
|---|---|---|---|
| C/N=C(\C=C(\N)F)C(C)=N.O | 76 ± 3 | -133 ± 3 | loss of water |
| CN/C(C=C=N)=C(/C)NO.F | 222 ± 3 | 80 ± 3 | loss of hydrogen fluoride |
| CNC(=C/C(N)F)/C(C)=N/O | 256 ± 9 | -67 ± 3 | [1,5] hydrogen shift |
| CN/C(CC(=N)F)=C(/C)NO | 257 ± 3 | -35 ± 3 | [1,3] hydrogen shift |
| CNC(=C\C(N)F)/C(C)=N/O | 302 ± 9 | -66 ± 3 |  |